Calculated reaction energies (gas phase, no zero-point energy; reactants and products apart; closed-shell steps only; from a machine-learned potential, ±0.6 kcal/mol)

C/C=N\C(=N)C(S)CP
→ C[C@@H]1NC(=N)[C@@H](S)CP1: energy change -21.6 kcal/mol
→ CCN=C=N.PCC=S: energy change +20.1 kcal/mol
→ CCN=C=N.P/C=C\S: energy change +22.3 kcal/mol
→ CC/N=C1\NPCC1S: energy change -26.3 kcal/mol

* * *

C1CSP1.O=CCOCl
→ ClOCC1OPCCS1: energy change -28.7 kcal/mol
→ OC(COCl)P1CCS1: energy change -21.8 kcal/mol

* * *

C/C=C(\C=O)C(Br)CO
→ C=C/C(=C\O)C(Br)CO: energy change +7.7 kcal/mol
→ C/C=C1/[C@@H](Br)CO[C@@H]1O: energy change -3.8 kcal/mol
→ Br.C/C=C(\C=O)CC=O: energy change +9.5 kcal/mol
→ C=O.CC/C(C=O)=C\Br: energy change +20.1 kcal/mol
→ C[C@@H]1OC[C@H](Br)/C1=C/O: energy change +0.1 kcal/mol
→ C[C@@H]1OC[C@@H](Br)[C@H]1C=O: energy change -5.6 kcal/mol
→ C[C@@H]1OC[C@@H](Br)/C1=C\O: energy change -1.8 kcal/mol
→ CC[C@@]1(C=O)OC[C@H]1Br: energy change +11.7 kcal/mol
→ C/C=C(\C=O)CBr.C=O: energy change +20.9 kcal/mol

* * *

C/C=C/C(C)=N\C(N)=S
→ C/C=C/C1(C)N=C(N)S1: energy change +10.6 kcal/mol

* * *

CC/N=C(/O)Cl
→ CCN=C=O.Cl: energy change -2.7 kcal/mol
→ CCNC(=O)Cl: energy change -17.8 kcal/mol
→ C=C.N=C(O)Cl: energy change +21.7 kcal/mol

* * *

C[C@@H]1N[C@H](N)[C@@]1(C)Cl
→ C[C@H](N)[C@](C)(Cl)C=N: energy change -5.7 kcal/mol
→ CC1=C(C)C(N)N1.Cl: energy change +21.6 kcal/mol
→ C=C1[C@H](C)N[C@@H]1N.Cl: energy change +24.0 kcal/mol
→ C[C@@H](Cl)[C@@]1(C)N[C@@H]1N: energy change +5.6 kcal/mol

* * *

CC[C@@H](C)C(=O)[C@@H](C)N
→ CC[C@@H](C)[C@@]1(O)N[C@@H]1C: energy change +20.1 kcal/mol

* * *

Cc1csc(Br)c1
→ BrC1=C[C@@H]2C[C@@H]2S1: energy change +26.5 kcal/mol
→ Cc1[c-][sH+]c(Br)c1: energy change +81.9 kcal/mol
→ CC(=C=CBr)C=S: energy change +44.3 kcal/mol